[1,5] shift of a group: 12 computed examples (electronic energies, gas phase; closed-shell steps only; from a machine-learned potential)

reaction energy, barrier in kJ/mol
C=C(F)/N=C1/CC1C → C=C1N=C(F)CC1C: -179 ± 2, 148 ± 9
CC=C=CC=C=N → C#C/C=C\C(C)=N: -36 ± 2, 328 ± 2
NCOC=C=C=CCS → C=CC#CC(S)OCN: -7 ± 3, 233 ± 3
COC1C=NC(SC#N)=C1 → COC1C=CN=C1SC#N: -17 ± 3, 229 ± 3
CC1(Cl)C=C/C1=C\N → CC1=CC=C1C(N)Cl: +134 ± 2, 194 ± 3
FC1C=CN=C1 → FC1C=CC=N1: -25 ± 2, 178 ± 2
C=N/C(C)=C1\CN1 → CC1=NCCC1=N: -226 ± 2, 137 ± 2
CSC(=S)C(=O)/C(C)=C1/CN1 → C=C1NOC(C(=S)SC)=C1C: +26 ± 3, 163 ± 9
C=C1OCC(O)N=C1N → NC1=C(CO)OCC=N1: +66 ± 3, 314 ± 3
CO[C@]1(C)C(C)=CN=C[C@@H]1N → CO[C@@]1(C)C=CN=C[C@@]1(C)N: +3 ± 3, 269 ± 3
CO[C@]1(C)C(C)=CN=C[C@@H]1N → CO[C@H]1N=CC(C)=C(C)[C@H]1N: -26 ± 3, 179 ± 3
F/C=C\N=C1CC1 → C=C1CC(F)C=N1: -173 ± 2, 177 ± 9